[1,4] hydrogen shift, calculated barrier and reaction energy (gas phase, electronic energies; closed-shell steps only; machine-learned potential)

(barrier, reaction energy; kcal/mol)
- OB(O)N1C=CNC=C1 → [O-]B(O)N1C=C[NH+]=CC1: 44.1 ± 0.6, 30.2 ± 0.6
- CS(=O)(=O)N1C=CNC=C1 → C=S(=O)([O-])N1C=C[NH+]=CC1: 60.3 ± 1.0, 46.9 ± 0.7
- C=C=C1N=NCC1(O)S → C=C=C1N=[NH+]CC1(O)[S-]: 54.0 ± 2.1, 26.6 ± 2.1
- C=C(Cl)SN/C(=C\[SiH3])CC → CC/C(=C/[SiH3])N=S=C(C)Cl: 48.5 ± 0.7, 21.1 ± 0.7
- C=C(C#CPN)CNC → C=C(C=C=[PH]=N)CNC: 79.1 ± 2.1, 27.8 ± 0.6
- C#CC(C)OC=C → C#C[C-](C)/[O+]=C\C: 54.0 ± 0.3, 39.1 ± 0.3
- NN1C=CNC=C1 → [NH-][N+]1=CCNC=C1: 72.5 ± 0.5, 14.1 ± 0.5
- CC(=O)C1CC1=[N+](C)C → CC(=[OH+])C1C=C1N(C)C: 28.3 ± 0.7, 27.0 ± 0.7
- CC(=O)N1C=CNC=C1 → C=C([O-])N1C=C[NH+]=CC1: 60.3 ± 0.7, 48.9 ± 1.0
- C/N=C(\NC)C(N)=O → CN/C(=[NH+]\C)C(=N)[O-]: 20.4 ± 0.6, 14.3 ± 0.6
- C=C1OCN(C)C1=O → Cc1oc[n+](C)c1[O-]: 78.4 ± 0.6, 13.6 ± 0.6
- NC(=O)N1C=CNC=C1 → N=C([O-])N1C=C[NH+]=CC1: 49.3 ± 0.8, 34.8 ± 0.9